Hydrogen transfer between molecules: 4 computed examples (gas phase, no zero-point energy; relative to the pair in contact; products in contact; from a machine-learned potential)

reaction energy, barrier in kcal/mol
C=[N+]([O-])[O-].CP(C)CCl | C[N+](=O)[O-].[CH2-]P(C)CCl | 26.8 ± 0.6 | 30.3 ± 0.6
C=[N+]([O-])[O-].CC(Cl)C(F)F | C[C-](Cl)C(F)F.C[N+](=O)[O-] | 28.1 ± 0.7 | 32.3 ± 0.7
CO.[C-]#C | C#C.[CH2-]O | 46.9 ± 0.2 | 48.7 ± 0.2
C=[N+]([O-])[O-].CP(C)CCl | CP(C)[CH-]Cl.C[N+](=O)[O-] | 23.6 ± 0.6 | 26.3 ± 0.6